Computed reactant, transition state and product (gas phase, electronic energies; machine-learned potential, ±0.02 eV)

CC/C(C)=C(\O)CC(C)=O → CC/C(C)=C1/CC(C)(O)O1

Start (Å)
C -1.87 1.77 -2.05
C -0.47 1.75 -1.44
C -0.39 0.84 -0.24
C -0.71 1.48 1.08
C -0.11 -0.46 -0.41
O 0.09 -0.95 -1.67
C -0.03 -1.51 0.67
C 1.36 -2.12 0.66
C 2.24 -1.89 1.84
O 1.73 -2.75 -0.32
H -2.14 0.77 -2.41
H -1.93 2.46 -2.89
H -2.62 2.07 -1.31
H -0.18 2.76 -1.14
H 0.24 1.41 -2.20
H -1.67 2.01 1.02
H 0.04 2.24 1.32
H -0.78 0.79 1.91
H 0.60 -1.76 -1.60
H -0.74 -2.30 0.44
H -0.26 -1.10 1.65
H 1.77 -2.30 2.74
H 2.35 -0.81 2.00
H 3.21 -2.34 1.69

Saddle point (Å), 2.30 eV above the start
C -1.76 1.96 -2.09
C -0.46 1.80 -1.30
C -0.60 0.85 -0.14
C -1.39 1.31 1.05
C -0.00 -0.36 -0.20
O 0.71 -0.87 -1.19
C 0.09 -1.35 0.96
C 1.34 -2.07 0.56
C 2.60 -1.84 1.29
O 1.30 -3.03 -0.30
H -2.07 1.01 -2.51
H -1.63 2.67 -2.91
H -2.57 2.33 -1.46
H -0.15 2.77 -0.92
H 0.32 1.43 -1.96
H -2.43 1.52 0.77
H -0.98 2.23 1.46
H -1.42 0.57 1.84
H 0.69 -2.60 -0.99
H -0.74 -2.06 0.95
H 0.18 -0.91 1.95
H 2.48 -2.19 2.31
H 2.77 -0.76 1.34
H 3.44 -2.34 0.81

Product (Å), +0.53 eV from the start
C -1.50 1.92 -2.14
C -0.31 1.79 -1.19
C -0.61 0.93 0.00
C -1.62 1.41 1.00
C -0.00 -0.23 0.18
O 0.96 -0.82 -0.64
C 0.04 -1.34 1.20
C 1.20 -1.87 0.33
C 2.59 -1.78 0.91
O 1.06 -3.13 -0.23
H -1.81 0.94 -2.51
H -1.25 2.54 -3.00
H -2.36 2.37 -1.64
H -0.02 2.78 -0.85
H 0.54 1.37 -1.73
H -2.61 1.52 0.55
H -1.34 2.39 1.40
H -1.72 0.72 1.84
H 0.23 -3.14 -0.71
H -0.82 -2.00 1.20
H 0.30 -1.06 2.22
H 2.72 -2.54 1.67
H 2.73 -0.79 1.36
H 3.32 -1.92 0.12

Bond lengths, start to saddle to product (Å; atoms in order): O6-H19 0.97, 1.74, 2.44; O6-C8 2.90, 2.21, 1.46; O10-H19 1.97, 1.01, 0.96


CCC#CCOC=N → C=C=C(CC)NC=O ([3,3] sigmatropic shift)

Start (Å)
C 1.50 -2.20 -1.09
C 1.92 -1.43 0.16
C 0.84 -0.58 0.67
C -0.06 0.12 1.04
C -1.16 0.97 1.52
O -2.23 1.04 0.56
C -2.05 1.91 -0.44
N -1.03 2.66 -0.54
H 2.32 -2.82 -1.45
H 0.64 -2.83 -0.88
H 1.22 -1.50 -1.88
H 2.21 -2.13 0.95
H 2.79 -0.82 -0.05
H -1.61 0.54 2.40
H -0.80 1.97 1.73
H -2.89 1.86 -1.12
H -1.12 3.25 -1.37

Saddle point (Å), 1.52 eV above the start
C 1.26 -1.33 -1.53
C 1.62 -0.62 -0.23
C 0.46 -0.13 0.56
C -0.13 -0.30 1.68
C -1.25 0.53 2.11
O -2.10 1.11 0.99
C -1.59 1.24 -0.20
N -0.34 1.08 -0.49
H 2.15 -1.78 -1.97
H 0.53 -2.12 -1.35
H 0.84 -0.65 -2.27
H 2.14 -1.31 0.44
H 2.30 0.21 -0.43
H -2.01 0.02 2.69
H -0.90 1.41 2.66
H -2.34 1.49 -0.95
H -0.17 1.13 -1.49

Product (Å), -0.68 eV from the start
C 1.13 -1.47 -1.30
C 1.38 -0.39 -0.26
C 0.12 0.27 0.22
C -0.32 0.12 1.45
C -0.62 -0.11 2.70
O -2.42 1.67 0.35
C -1.74 1.66 -0.64
N -0.54 1.03 -0.77
H 2.07 -1.94 -1.60
H 0.48 -2.25 -0.90
H 0.66 -1.07 -2.20
H 1.88 -0.81 0.61
H 2.05 0.38 -0.67
H -1.25 -0.94 2.98
H -0.28 0.56 3.48
H -2.03 2.18 -1.57
H -0.08 1.11 -1.66

Bond lengths, start to saddle to product (Å; atoms in order): C5-O6 1.44, 1.52, 3.45; C3-N8 3.93, 1.79, 1.41


CC(O)COCF → C=CCOCF.O (loss of water)

Start (Å)
C -0.84 0.45 -2.10
C -0.18 0.84 -0.80
O 1.18 1.14 -1.08
C -0.26 -0.29 0.21
O 0.42 0.15 1.38
C 0.72 -0.86 2.25
F -0.42 -1.38 2.83
H -1.89 0.23 -1.95
H -0.35 -0.42 -2.53
H -0.75 1.27 -2.82
H -0.67 1.71 -0.37
H 1.61 1.31 -0.24
H -1.30 -0.53 0.44
H 0.24 -1.18 -0.19
H 1.33 -0.44 3.05
H 1.22 -1.69 1.75

Saddle point (Å), 3.16 eV above the start
C -1.15 0.55 -1.90
C -0.66 0.72 -0.58
O 1.03 1.23 -1.15
C -0.30 -0.45 0.26
O 0.43 -0.02 1.40
C 1.01 -1.05 2.09
F 0.05 -1.83 2.72
H -1.87 1.27 -2.26
H -1.25 -0.46 -2.27
H 0.18 1.04 -2.03
H -0.92 1.61 -0.02
H 1.24 2.15 -0.99
H -1.23 -0.94 0.58
H 0.28 -1.16 -0.33
H 1.64 -0.61 2.86
H 1.57 -1.72 1.43

Product (Å), +0.56 eV from the start
C -1.48 0.78 -1.86
C -1.55 0.54 -0.55
O 2.22 0.44 -0.92
C -0.73 -0.50 0.12
O 0.17 0.16 1.04
C 0.87 -0.72 1.83
F 0.03 -1.29 2.77
H -2.10 1.53 -2.33
H -0.80 0.22 -2.49
H 1.56 0.75 -0.30
H -2.22 1.12 0.08
H 2.66 1.23 -1.24
H -1.36 -1.19 0.69
H -0.14 -1.06 -0.60
H 1.63 -0.16 2.35
H 1.29 -1.54 1.24

Bond lengths, start to saddle to product (Å; atoms in order): C1-H10 1.09, 1.43, 3.42; C2-O3 1.42, 1.86, 3.79; O3-H10 2.60, 1.24, 0.96